Reactions found by calculation (electronic energies, gas phase; reactants and products apart; closed-shell steps only; machine-learned potential, ±0.7 kcal/mol)

reactant: C[C:1]1=C(Br)[PH:2]C1.NC[C:3](Cl)=[S:4]
product: C[C@:1]1([C@@:3](Cl)(CN)[SH:4])C[P:2]=C1Br
bonds: broken P2–H5; formed C1–C3, H5–S4
barrier: 20 kcal/mol
reaction energy: -22 kcal/mol

reactant: Br[C:2]1=C([CH3:1])CP1.NC[C:3](Cl)=[S:4]
product: NC[C@@H:3](Cl)[S:4][C@:2]1(Br)PCC1=[CH2:1]
bonds: broken C1–H5; formed C2–S4, H5–C3
barrier: 27 kcal/mol
reaction energy: -14 kcal/mol

reactant: CC1=[C:1](Br)P[CH2:2]1.NC[C:3](Cl)=[S:4]
product: CC1=[CH:2]P[C@:1]1(Br)[S:4][C@@H:3](Cl)CN
bonds: broken C2–H5; formed C1–S4, H5–C3
barrier: 30 kcal/mol
reaction energy: -17 kcal/mol

reactant: COC(CN)(CF)[O:3][CH2:2][CH3:1]
product: COC(CN)(CF)[OH:3].[CH2:1]=[CH2:2]
bonds: broken C1–H4, C2–O3; formed O3–H4
barrier: 73 kcal/mol
reaction energy: +17 kcal/mol

reactant: CC[O:1][C:2](CF)(OC)[CH2:3]N
product: CC[OH:1].CO/[C:2](CF)=[CH:3]/N
bonds: broken O1–C2, C3–H4; formed O1–H4
barrier: 78 kcal/mol
reaction energy: +20 kcal/mol

reactant: C[CH2:1][O:2][C:3](CN)([CH2:4]F)[O:5]C
product: C[CH3:1].C[O:5][CH:4](F)[C:3](CN)=[O:2]
bonds: broken C1–O2, C3–O5, C4–H6; formed C1–H6, C4–O5
barrier: 97 kcal/mol
reaction energy: +1 kcal/mol

reactant: CCO[C:1](OC)([CH2:2]N)[CH2:3]F
product: CCO/[C:1](OC)=[CH:3]\F.N[CH3:2]
bonds: broken C1–C2, C3–H4; formed C2–H4
barrier: 109 kcal/mol
reaction energy: +31 kcal/mol